Isomers, calculated energies in kcal/mol (electronic energies, gas phase; best shapes found; from a machine-learned potential, ±0.7 kcal/mol)

CCN(C=O)N(F)CC=O  0.0
C/C=N/COOC/C=N/F  61.4
CCN1COOC=CN1F  81.0